Loss of ethylene, calculated barrier and reaction energy (gas phase, electronic energies; products apart; closed-shell steps only; machine-learned potential)

(barrier, reaction energy; kJ/mol)
C=C(C)C(C)N(CC)CC>>C=C.C=C(C)C(C)NCC  286 ± 3  +79 ± 3
CCC(=C=CN)N(C)C>>C=C.CN(C)C#CCN  268 ± 3  +145 ± 3
CCC1NCC=C1C>>C=C.CC1=CNCC1  260 ± 2  +106 ± 2
C=C(CC)/C(F)=C\C>>C=C.C=C=C(F)CC  295 ± 2  +176 ± 2
CCS/C(C)=C/N(C)P>>C=C.CC(=S)CN(C)P  228 ± 3  +108 ± 3
CCS/C=N/PN>>C=C.NP/N=C/S  339 ± 9  +123 ± 2
CCO/C(Br)=C(\C)CC>>C=C.CCC(C)C(=O)Br  167 ± 3  -3 ± 3
CCN(CC=O)SN>>C=C.NSNCC=O  333 ± 2  +90 ± 2
CCNOCOC>>C=C.COCON  326 ± 2  +102 ± 2
CCN(C[SiH3])/C(N)=C/Cl>>C=C.N/C(CCl)=N/C[SiH3]  216 ± 3  +57 ± 3
CCO/C(N)=C(\C)OC>>C=C.COC(C)C(N)=O  162 ± 3  -38 ± 3
C=CC1C=CCC=C1>>C=C.c1ccccc1  223 ± 1  -44 ± 2